Calculated reactions, lowest barriers found (gas phase, electronic energies; relative to the pair in contact; products in contact; machine-learned potential, ±0.03 eV)

Reactions of N.N#Cc1ccc([NH-])cc1

| product | reaction energy (eV) | barrier (eV) |
|---|---|---|
| N.N#Cc1c[c-]c(N)cc1 | +1.33 | 1.67 |